[R]C[Si](C)(C)Cl with hydrogen fluoride: calculated barriers against R (electronic energies, gas phase; reactants and products apart; lowest routes found; ±2 kJ/mol)

R = 4-chlorophenyl: C[Si](C)(Cl)Cc1ccc(Cl)cc1.F → C[Si](C)(F)Cl.Cc1ccc(Cl)cc1

barrier, reaction energy (kJ/mol)
R = hydroxy, 148, -160
R = propargyl, 154, -153
R = aminomethyl, 156, -151
R = amino, 162, -154
R = fluoromethyl, 168, -152
R = methylthio, 170, -145
R = cyanomethyl, 177, -153
R = methylsulfinyl, 183, -140
R = 2-hydroxyethyl, 183, -150
R = 4-chlorophenyl, 185, -143
R = trimethylsilyl, 187, -137
R = phenoxy, 188, -162
R = fluoro, 192, -165
R = chloro, 195, -149